Calculated reactions (gas phase, electronic energies; relative to separate molecules; closed-shell steps only; machine-learned potential)

C[SiH2]C1(CCl)CCN1C

| product | barrier (kcal/mol) |
|---|---|
| C=C(CCl)[SiH2]C.C=NC | 54.6 ± 2.1 |
| C/N=C(\CCl)[SiH2]C.C=C | 66.6 ± 2.1 |

---

O=C(O)CC1=CC(=O)NC1=O.[N-]=[N+]=N

| product | barrier (kcal/mol) |
|---|---|
| O=C(O)C[C@@]12NN=N[C@@H]1C(=O)NC2=O | 17.5 ± 1.0 |
| O=C(O)CC1=CC2(NN=NO2)NC1=O | 34.0 ± 1.0 |
| N#N.O=C(O)Cc1cc(=O)[nH][nH]c1=O | 43.6 ± 1.0 |

---

CC(=O)C1=CC(=O)NC1=O.S

| product | barrier (kcal/mol) |
|---|---|
| C/C(O)=C1\C(=O)NC(=O)C1S | 16.9 ± 0.9 |
| CC(=O)C1=CC(=O)NC1(O)S | 33.8 ± 0.8 |
| CC(O)(S)C1=CC(=O)NC1=O | 35.5 ± 2.1 |
| CC(=O)C1(S)CC(=O)NC1=O | 48.7 ± 2.2 |
| CC(=O)C1=C(O)NC(=O)C1S | 53.0 ± 2.1 |
| CC(=O)C1(S)C=C(O)NC1=O | 54.2 ± 2.1 |

---

O=C1C=C(Cl)C(=O)N1.c1ccoc1

| product | barrier (kcal/mol) |
|---|---|
| O=C1C=C(Cl)[C@@]2(N1)O[C@@H]1C=C[C@H]2O1 | 32.6 ± 0.9 |
| O=C1NC(=O)[C@@H](c2ccco2)[C@@H]1Cl | 51.6 ± 2.2 |
| O=C1NC2=C(Cl)[C@@H]1[C@H]1OC=C[C@H]1O2 | 64.4 ± 0.9 |
| O=C1NC2=C(Cl)[C@@H]1[C@H]1C=CO[C@H]1O2 | 65.7 ± 0.9 |
| O=C1NC2=C[C@@]1(Cl)[C@H]1C=CO[C@H]1O2 | 69.8 ± 0.9 |
| O=C1NC(O)=C(Cl)C1c1ccco1 | 84.4 ± 0.9 |

---

BC.N=C=NCCc1ccccc1

| product | barrier (kcal/mol) |
|---|---|
| CBC1C=CCC=C1CCN=C=N | 39.1 ± 0.9 |
| CBC1(CCN=C=N)C=CCC=C1 | 40.9 ± 1.0 |

---

C[C@@H]1CC[C@H](F)[C@H](C)O1

| product | barrier (kcal/mol) |
|---|---|
| C[C@@H]1CC=C[C@H](C)O1.F | 62.1 ± 0.6 |
| C=C[C@@H](F)CC[C@@H](C)O | 72.8 ± 0.6 |
| C=CCC[C@H](F)[C@H](C)O | 75.6 ± 0.6 |
| CCCCC(F)C(C)=O | 93.2 ± 2.1 |
| CCC(F)CCC(C)=O | 95.4 ± 2.1 |
| C/C=C(/F)CCC(C)O | 98.1 ± 0.7 |
| C=CO[C@@H](C)[C@@H](F)CC | 115.7 ± 0.6 |

---

CC1=CNO1.OC1=CC=CO1

| product | barrier (kcal/mol) |
|---|---|
| C[C@@H]1ON[C@H]1[C@H]1C=COC1=O | 18.6 ± 0.8 |
| C[C@@H]1ON[C@H]1[C@@H]1C=COC1=O | 22.7 ± 0.8 |
| C[C@@]1([C@H]2CC=C(O)O2)C=NO1 | 32.3 ± 0.8 |

---

C=C1CN=C1P.Cn1[nH]cn[nH]o1

| product | barrier (kcal/mol) |
|---|---|
| CC1=C(P)[N-]C1.CN1N=CN=[NH+]O1 | 40.5 ± 2.2 |
| Cn1[nH]c(CC2=C(P)NC2)n[nH]o1 | 78.6 ± 1.0 |

---

Cl.N#CCN=C=N

| product | barrier (kcal/mol) |
|---|---|
| N#CC/N=C(/N)Cl | 14.7 ± 0.5 |
| N=C=NCC(=N)Cl | 36.1 ± 0.5 |

---

C=CC(=C)OC.C=CC1=CC(=O)NC1=O

| product | barrier (kcal/mol) |
|---|---|
| C=C[C@@]1(OC)CCC=C2C(=O)NC(=O)[C@@H]21 | 21.2 ± 1.1 |
| C=CC1=C2NC(=O)[C@@H]1[C@H](C(=C)OC)CO2 | 65.4 ± 1.1 |

---

N=C=NCOC(F)(F)F.O

| product | barrier (kcal/mol) |
|---|---|
| N=C(O)NCOC(F)(F)F | 37.3 ± 0.7 |

---

C[C@@H]1ONC[C@]1(C)C=S

| product | barrier (kcal/mol) |
|---|---|
| C=NOC(C)/C(C)=C\S | 33.5 ± 0.6 |
| C=CONC/C(C)=C/S | 43.8 ± 0.7 |
| C[C@@H]1O[NH+]=C[C@]1(C)C[S-] | 52.6 ± 0.6 |